Loss of propene: 6 computed examples (electronic energies, gas phase; products apart; closed-shell steps only; from a machine-learned potential, ±0.6 kcal/mol)

barrier, reaction energy in kcal/mol
- CCCN(C)/C=C/[Si](C)(C)C → C/N=C\C[Si](C)(C)C.C=CC: 64.1, 20.5
- CCCN(C)/C=C/SC → C/N=C\CSC.C=CC: 63.5, 20.8
- C=CC1=NC1CC(C)C → C=C/C=N/C=C.C=CC: 80.1, 7.7
- CCCOCC#COCC → C=CC.CCOC#CCO: 74.8, 16.1
- C=CCN(C)/C=C\C(N)=O → C=CC.C=N/C=C\C(N)=O: 50.6, 12.9
- C=CCN(C)/C=C/C#N → C=CC.C=N/C=C/C#N: 60.6, 20.0